Computed reactant, transition state and product (electronic energies, gas phase; ±2 kJ/mol)

CC(C)NC=O → CC(C)/N=C/O ([1,3] hydrogen shift)

15
reactant, positions in Å
C -1.11 1.12 0.38
C -0.32 -0.10 -0.08
C -0.47 -1.26 0.89
N 1.08 0.24 -0.27
C 1.75 0.15 -1.44
O 2.92 0.43 -1.60
H -2.16 0.87 0.53
H -1.05 1.92 -0.36
H -0.71 1.49 1.32
H -0.68 -0.41 -1.06
H 0.04 -2.14 0.52
H -0.05 -1.00 1.86
H -1.52 -1.50 1.04
H 1.61 0.56 0.53
H 1.11 -0.20 -2.26

15
transition state, 190 kJ/mol above the reactant
C -1.16 1.11 0.41
C -0.42 -0.12 -0.08
C -0.52 -1.26 0.92
N 0.98 0.20 -0.32
C 1.66 0.13 -1.42
O 2.86 0.51 -1.19
H -2.21 0.89 0.59
H -1.09 1.92 -0.33
H -0.71 1.47 1.34
H -0.85 -0.45 -1.03
H -0.01 -2.15 0.56
H -0.06 -0.97 1.87
H -1.56 -1.52 1.11
H 2.22 0.60 -0.03
H 1.30 -0.18 -2.39

15
product, +41 kJ/mol relative to the reactant
C -1.26 1.07 0.37
C -0.43 -0.12 -0.06
C -0.62 -1.30 0.89
N 0.98 0.26 -0.05
C 1.60 0.18 -1.15
O 2.90 0.51 -1.27
H -2.32 0.81 0.40
H -1.12 1.91 -0.32
H -0.96 1.40 1.37
H -0.73 -0.43 -1.07
H -0.03 -2.16 0.57
H -0.30 -1.02 1.89
H -1.67 -1.59 0.92
H 3.19 0.78 -0.39
H 1.18 -0.14 -2.10

Changing bonds at start, saddle and product (Å; atoms numbered as listed): N4–H14 1.01, 1.34, 2.30; O6–H14 2.49, 1.33, 0.96


CC(N)C(=O)OC#N → CC(N)=C=O.N=C=O (loss of isocyanic acid)

14
reactant, positions in Å
C 0.15 1.36 -0.98
C -0.24 0.28 0.02
N -0.70 0.88 1.26
C 0.97 -0.60 0.27
O 2.05 -0.24 0.61
O 0.81 -2.02 0.13
C -0.35 -2.50 -0.20
N -1.37 -2.96 -0.49
H 0.45 0.93 -1.93
H -0.70 2.01 -1.14
H 0.98 1.95 -0.59
H -1.06 -0.31 -0.39
H -1.05 0.19 1.90
H 0.06 1.37 1.71

14
transition state, 147 kJ/mol above the reactant
C 0.02 1.29 -1.33
C 0.10 0.31 -0.18
N -0.26 0.84 1.11
C 1.35 -0.39 -0.09
O 2.24 -1.06 0.04
O -0.37 -2.13 1.93
C -0.95 -2.13 0.87
N -1.44 -1.98 -0.22
H 0.34 0.83 -2.26
H -1.02 1.58 -1.42
H 0.62 2.19 -1.14
H -0.60 -0.63 -0.38
H -0.42 0.10 1.79
H 0.37 1.54 1.47

14
product, +18 kJ/mol relative to the reactant
C -0.10 1.04 -1.57
C 0.63 0.82 -0.28
N 0.19 1.52 0.89
C 1.69 0.04 -0.22
O 2.65 -0.63 -0.16
O -1.63 -3.60 1.71
C -1.38 -2.54 1.30
N -1.24 -1.39 0.94
H 0.33 0.47 -2.39
H -1.15 0.75 -1.47
H -0.07 2.10 -1.84
H -0.47 -1.07 0.37
H -0.41 0.96 1.47
H 0.96 1.87 1.44

Changing bonds at start, saddle and product (Å; atoms numbered as listed): C2–H12 1.09, 1.20, 2.28; C4–O6 1.44, 3.17, 5.29; N8–H12 2.67, 1.60, 1.01


CO/N=C(\Cl)CN(C)CO → C=O.CNC/C(Cl)=N/OC (loss of formaldehyde)

21
reactant, positions in Å
C 3.96 0.30 0.44
O 2.67 0.79 0.81
N 1.75 -0.21 0.61
C 0.56 0.11 0.92
Cl 0.13 1.67 1.53
C -0.55 -0.89 0.73
N -1.54 -0.55 -0.27
C -0.96 -0.26 -1.57
C -2.55 0.40 0.12
O -3.73 0.19 -0.62
H 4.64 1.13 0.60
H 4.24 -0.54 1.07
H 3.97 0.01 -0.61
H -0.07 -1.83 0.46
H -1.06 -1.03 1.69
H -0.35 -1.10 -1.89
H -1.77 -0.13 -2.29
H -0.34 0.64 -1.57
H -2.28 1.43 -0.08
H -2.73 0.28 1.19
H -3.93 -0.75 -0.56

21
transition state, 169 kJ/mol above the reactant
C 3.91 -0.21 0.66
O 2.68 0.45 0.92
N 1.66 -0.42 0.65
C 0.50 0.06 0.87
Cl 0.22 1.66 1.44
C -0.70 -0.81 0.62
N -1.61 -0.27 -0.40
C -0.95 0.10 -1.66
C -2.73 0.70 0.06
O -3.77 -0.10 -0.25
H 4.68 0.53 0.89
H 4.02 -1.08 1.31
H 3.97 -0.51 -0.38
H -0.33 -1.77 0.29
H -1.28 -0.93 1.53
H -0.38 -0.75 -2.04
H -1.73 0.36 -2.37
H -0.28 0.95 -1.52
H -2.63 1.63 -0.51
H -2.57 0.90 1.13
H -2.64 -0.85 -0.55

21
product, +62 kJ/mol relative to the reactant
C 4.00 0.01 0.77
O 2.70 0.54 0.99
N 1.78 -0.41 0.62
C 0.57 -0.07 0.82
Cl 0.12 1.47 1.46
C -0.53 -1.02 0.47
N -1.43 -0.44 -0.51
C -0.84 -0.35 -1.84
C -3.44 1.33 0.34
O -4.42 0.67 0.07
H 4.69 0.80 1.06
H 4.17 -0.87 1.39
H 4.14 -0.24 -0.28
H -0.05 -1.94 0.13
H -1.10 -1.23 1.37
H -0.44 -1.30 -2.20
H -1.60 0.01 -2.54
H -0.03 0.37 -1.83
H -3.00 2.04 -0.38
H -2.95 1.26 1.32
H -2.29 -0.97 -0.54

Changing bonds at start, saddle and product (Å; atoms numbered as listed): N7–C9 1.44, 1.56, 2.81; O10–H21 0.96, 1.39, 2.76; N7–H21 2.42, 1.19, 1.01